[R]CC=O with ammonia (addition): calculated barriers for 7 substituents R (electronic energies, gas phase; relative to separate molecules; lowest routes found)

R = mercapto: N.O=CCS → NC(O)CS

barrier, kcal/mol
N.O=CCS → NC(O)CS: 27.1 ± 0.3
N.O=CCc1ccco1 → NC(O)Cc1ccco1: 27.9 ± 0.6
N.O=CCc1ccc(C(F)(F)F)cc1 → NC(O)Cc1ccc(C(F)(F)F)cc1: 28.3 ± 1.0
N.O=CCc1ccncc1 → NC(O)Cc1ccncc1: 28.4 ± 0.7
Cc1ccc(CC=O)cc1.N → Cc1ccc(CC(N)O)cc1: 29.0 ± 0.8
C=C(C)CC=O.N → C=C(C)CC(N)O: 29.2 ± 0.5
CC=O.N → CC(N)O: 32.1 ± 0.3